[1,3] shift of a group, calculated (gas phase, electronic energies; closed-shell steps only)

barrier, reaction energy in kcal/mol
SC1=CCSS1 | S=C(S)C1CS1 | 53.5 ± 2.1 | 10.3 ± 0.4
C[C@H]1S[C@@H]2CC=C1C2 | C/C=C1\C[C@H]2C[C@@H]1S2 | 19.4 ± 2.1 | -24.8 ± 0.6
C=C(OC)OC#N | CCC(=O)OC#N | 70.8 ± 0.5 | -34.8 ± 0.5
CC(Cl)(CCl)C(=C=S)CN | C/C(CCl)=C(\CN)C(=S)Cl | 42.5 ± 0.7 | -0.7 ± 0.7
CN(Br)C1=NCC1 | C/N=C1/CCN1Br | 40.6 ± 2.1 | -1.8 ± 0.5
C/N=N\COC | C=NN(C)OC | 76.6 ± 2.0 | 18.2 ± 0.4
C1=CCCPC=1 | C#CC1CCP1 | 44.5 ± 2.1 | -1.2 ± 0.4
C=C(OC)SC(O)SC | CCC(=O)SC(O)SC | 71.9 ± 0.6 | -27.6 ± 0.6
N=CC1(CN)CC1 | NCC1=CNCC1 | 58.2 ± 2.1 | -10.9 ± 0.5
BC1(C)C(=O)C(N=C)=C1N | BOC1=C(C)C(N)=C1N=C | 37.5 ± 0.7 | 21.5 ± 0.7
C/C(=C\SCO)C[SiH2]F | CC(C=S)(CO)C[SiH2]F | 53.3 ± 0.6 | 0.6 ± 0.6
C/C=C(\OC)C(C)Cl | CC(C)C(=O)C(C)Cl | 76.6 ± 0.6 | -23.1 ± 0.6
CSC(=O)SC(C)O | COC(=S)SC(C)O | 66.7 ± 0.6 | 15.0 ± 0.6
COC1=C(S)C(C)O1 | C[C@H]1OC(=O)[C@]1(C)S | 48.9 ± 2.1 | -40.2 ± 0.6
CN1OC(=S)P1#[N+][O-] | CN1OC(=S)ON=P1 | 40.8 ± 2.1 | -20.1 ± 2.1
N#CC(N)([SiH3])CC(F)F | NC(=C=N[SiH3])CC(F)F | 51.9 ± 0.7 | 10.3 ± 0.6
CCC(N)([SiH3])C#N | CCC(N)=C=N[SiH3] | 53.0 ± 0.6 | 12.3 ± 0.5
C=CN(N)C=C=O | C=C/N=C/C(N)=O | 37.7 ± 2.1 | -57.4 ± 0.5
COC(=C=C=NN)CN | CC(=C=NN)C(=O)CN | 60.7 ± 0.6 | -32.9 ± 0.6
S=C(Br)C1CO1 | BrC1=COCS1 | 45.8 ± 0.4 | -13.7 ± 0.4
C/N=N/CCOC | C=NN(C)COC | 74.6 ± 2.1 | 2.4 ± 0.5
CP(C)C(N)(C#N)CO | CP(C)N=C=C(N)CO | 74.3 ± 0.7 | 20.8 ± 0.6
N#CC1=NOCS1 | N#CC(=S)N1CO1 | 67.7 ± 0.5 | 30.8 ± 0.5